Calculated start, saddle point and product (gas phase, no zero-point energy; machine-learned potential, ±0.6 kcal/mol)

C=NC(Cl)C(C)(C)N → C=NC1[NH2+]C1(C)C.[Cl-] (loss of chloride)

Start (Å)
C 0.97 2.23 1.47
N 1.15 1.12 0.89
C 0.55 0.80 -0.37
Cl -0.63 2.03 -0.99
C -0.09 -0.60 -0.30
C -1.18 -0.65 0.77
C -0.66 -1.00 -1.65
N 1.04 -1.49 -0.02
H 1.47 2.39 2.41
H 0.34 3.01 1.06
H 1.34 0.77 -1.12
H -0.76 -0.42 1.75
H -1.60 -1.65 0.81
H -1.98 0.05 0.56
H -1.52 -0.39 -1.92
H -0.98 -2.04 -1.62
H 0.10 -0.91 -2.43
H 0.71 -2.45 0.02
H 1.44 -1.27 0.88

Saddle point (Å), 38.5 kcal/mol above the start
C 1.10 2.24 1.19
N 1.16 0.97 1.03
C 0.76 0.39 -0.17
Cl -0.88 2.23 -1.21
C -0.26 -0.65 -0.17
C -1.22 -0.72 0.98
C -0.84 -1.02 -1.51
N 1.07 -1.29 0.05
H 1.45 2.62 2.14
H 0.70 2.90 0.42
H 1.21 0.68 -1.11
H -0.72 -0.53 1.93
H -1.70 -1.70 1.01
H -1.97 0.05 0.82
H -1.63 -0.31 -1.75
H -1.24 -2.03 -1.47
H -0.09 -0.95 -2.30
H 1.45 -1.86 -0.69
H 1.35 -1.49 0.99

Product (Å), 37.1 kcal/mol from the start
C 1.12 2.19 1.12
N 1.19 0.92 1.10
C 0.85 0.28 -0.12
Cl -1.09 2.23 -1.18
C -0.29 -0.64 -0.16
C -1.22 -0.73 1.00
C -0.85 -1.00 -1.50
N 1.11 -1.23 0.05
H 1.37 2.68 2.05
H 0.78 2.77 0.26
H 1.21 0.67 -1.06
H -0.71 -0.57 1.95
H -1.73 -1.69 1.01
H -1.95 0.07 0.87
H -1.61 -0.25 -1.73
H -1.28 -2.00 -1.48
H -0.10 -0.94 -2.29
H 1.52 -1.75 -0.71
H 1.39 -1.47 0.99

Changing bonds at start, saddle and product (Å; atoms numbered as listed): C3–Cl4 1.82, 2.68, 2.95; C3–N8 2.37, 1.73, 1.54